Calculated reaction energies (electronic energies, gas phase; products apart; closed-shell steps only; from a machine-learned potential, ±2 kJ/mol)

reactant: COCCC(C)([NH2:1])[SH:2]
product: COCCC(C)([NH3+:1])[S-:2]
bonds: broken S2-H3; formed N1-H3
reaction energy: 71 kJ/mol

reactant: COC[CH2:1][C:2](C)(S)[NH2:3]
product: COC/[CH:1]=[C:2](\C)S.[NH3:3]
bonds: broken C1-H4, C2-N3; formed N3-H4
reaction energy: 77 kJ/mol

reactant: CC(N)(S)[CH2:3][CH2:2][O:1]C
product: CC(N)(S)[CH:3]=[CH2:2].C[OH:1]
bonds: broken O1-C2, C3-H4; formed O1-H4
reaction energy: 74 kJ/mol

reactant: COCC[C:1](N)([CH3:2])[SH:3]
product: COCC[C:1](N)=[S:3].[CH4:2]
bonds: broken C1-C2, S3-H4; formed C2-H4
reaction energy: 2 kJ/mol

reactant: COC[CH2:1][C:2](C)(N)[SH:3]
product: COC[CH3:1].C[C:2](N)=[S:3]
bonds: broken C1-C2, S3-H4; formed C1-H4
reaction energy: 22 kJ/mol

reactant: COCC[C:1](S)([CH3:2])[NH2:3]
product: COCC[C:1](S)=[CH2:2].[NH3:3]
bonds: broken C1-N3, C2-H4; formed N3-H4
reaction energy: 78 kJ/mol

reactant: Bn1c(C)c(Cl)[o:1][nH:2]n1C
product: BN(/C(C)=C(/Cl)[O-:1])[N+](C)=[NH:2]
bonds: broken O1-N2
reaction energy: -64 kJ/mol

reactant: CC[CH:1]1C(C(C)(C)C)=C[CH2:3][CH2:2]1
product: CC/[C:1](=C(/C=[CH2:3])C(C)(C)C)[CH3:2]
bonds: broken C1-H4, C2-C3; formed C2-H4
reaction energy: 95 kJ/mol

reactant: C[CH:1]([CH3:2])[CH:3]1C[Cl+:4]1
product: C[CH+:1][CH:3](C[Cl:4])[CH3:2]
bonds: broken C1-C2, C3-Cl4; formed C2-C3
reaction energy: 7 kJ/mol

reactant: C[CH:1](C)[CH:2]1[CH2:3][Cl+:4]1
product: C[CH:1](C)[CH2:3][CH+:2][Cl:4]
bonds: broken C1-C2, C3-Cl4; formed C1-C3
reaction energy: 19 kJ/mol

reactant: CC(C)[CH:1]1[CH2:2][Cl+:3]1
product: CC(C)[C+:1]([CH3:2])[Cl:3]
bonds: broken C1-H4, C2-Cl3; formed C2-H4
reaction energy: -45 kJ/mol